Isomers, calculated energies in kcal/mol (electronic energies, gas phase; best shapes found; machine-learned potential, ±0.7 kcal/mol)

C=C(CC(C)/N=C/O)N=O  0.0
C=C(CC(C)(N)C=O)N=O  2.6
C[C@@]12C[C@](C)(N=O)O[C@@H]1N2  9.3
C=C(C[C@@]1(C)N[C@H]1O)N=O  19.5
CC12C/C(=N/[O-])C[NH+]1C2O  36.3
C=C(C[C-](C)/[NH+]=C/O)N=O  46.9

---

O=C1OC[C@@H]2C(=O)OCCC[C@H]12  0.0
O=C1OC[C@H]2[C@@H]1C=CCC2(O)O  5.2
C=CC[C@@H]1C(=O)OC[C@@H]1C(=O)O  5.5